Computed reactions, easiest found (gas phase, electronic energies; products apart)

C=C[CH+]COC

| product | barrier (kJ/mol) | reaction energy (kJ/mol) | kind |
|---|---|---|---|
| C=CC/C=[O+]/C | 20 ± 1 | -76 ± 1 | [1,2] hydrogen shift |
| C=CC1C[O+]1C | 38 ± 1 | +2 ± 1 | ring closure (ring of 3) |
| C=CCC[O+]=C | 94 ± 1 | -30 ± 1 | [1,4] hydrogen shift |
| C=C=CC[OH+]C | 124 ± 1 | +19 ± 1 | [1,4] hydrogen shift |
| C=[O+]C/C=C/C | 154 ± 1 | -51 ± 1 | [1,6] hydrogen shift |

---

CC(=O)OC(=O)C[N+](=O)[O-]

| product | barrier (kJ/mol) | reaction energy (kJ/mol) | kind |
|---|---|---|---|
| C=[N+]([O-])OC(C)=O.O=C=O | 164 ± 3 | -4 ± 3 | loss of carbon dioxide |
| C=[N+]([O-])OC(=O)OC(C)=O | 237 ± 3 | +63 ± 3 | [1,3] shift of a group |
| CC(=O)OC(=O)/C=[N+](/[O-])O | 249 ± 3 | +25 ± 3 | [1,3] hydrogen shift |
| CC(=O)OC(=O)/C=[N+](\[O-])O | 250 ± 3 | +47 ± 3 | [1,3] hydrogen shift |
| CC(=O)OC(=O)CON=O | 283 ± 3 | +1 ± 3 | [1,2] shift of a group |
| CC1(ON=O)OCC(=O)O1 | 283 ± 3 | -8 ± 3 |  |
| CC(=O)OCC(=O)[N+](=O)[O-] | 284 ± 3 | +35 ± 3 |  |

---

C=C1C=C[C@H]2C[C@]1(N)SS2

| product | barrier (kJ/mol) | reaction energy (kJ/mol) | kind |
|---|---|---|---|
| C=C1C=CC(SS)CC1=N | 148 ± 3 | +31 ± 3 |  |
| C=C/C=C\C1CC(=N)SS1 | 382 ± 3 | +64 ± 3 |  |
| C[C@]12C=C[C@@H]3SS[C@@]1(N)[C@@H]32 | 382 ± 9 | +51 ± 3 |  |
| C=C1C=CC(C)SSC1=N | 435 ± 3 | +59 ± 3 |  |

---

S/C=C\C1=CCC1

| product | barrier (kJ/mol) | reaction energy (kJ/mol) | kind |
|---|---|---|---|
| S=CC=C1CCC1 | 93 ± 2 | -20 ± 2 | [1,5] hydrogen shift |
| CCC=C=CC=S | 232 ± 2 | +9 ± 2 |  |